Isomers, calculated energies in kcal/mol (gas phase, no zero-point energy; best shapes found; ±0.6 kcal/mol)

| isomer | energy |
|---|---|
| C[C@@H](N)[C@@H]1SCC1=N | 0 |
| C=C(N)CC(N)C=S | 5 |
| N[C@@H]1C[C@@]2(N)CS[C@@H]12 | 9 |

| isomer | energy |
|---|---|
| CC(=O)C(C)OBCOC#CBr | 0 |
| CC(=O)CCOBCOC#CBr | 0 |
| CC(=O)C1C[O+]1[BH2-]COC#CBr | 58 |

| isomer | energy |
|---|---|
| C[C@@]1(Cl)C=CO[C@H]1C=O | 0 |
| C[C@@]1(Cl)C[C@@H]2O[C@H]1C2=O | 12 |
| C=C(Cl)/C=C\O/C=C/O | 32 |

| isomer | energy |
|---|---|
| C=CC(C)=C=C=N | 0 |
| C=CC(=C)C#CN | 0 |
| C=CC1CC1=C=N | 10 |
| C=CC1=C(C=N)C1 | 11 |
| NC1=C2CC2=CC1 | 29 |
| C=CC1=C([C]N)C1 | 43 |

| isomer | energy |
|---|---|
| CC[C@H](C)C(=O)[C@@H](F)C(=N)S | 0 |
| CCCCC(=O)C(F)C(=N)S | 1 |
| CC[C@@H]1C[C@]1(O)[C@@H](F)C(=N)S | 17 |
| CC[C@@H]1C[C@]1(O)/C(F)=C(\N)S | 24 |

| isomer | energy |
|---|---|
| CC1=N[C@@](C)(O)C[C@@H]1C | 0 |
| CC(=O)/N=C(/C)C(C)C | 4 |
| CC(=N)C(C)CC(C)=O | 6 |
| CC1=C[C@@H](C)[C@@H](C)NO1 | 47 |